[1,2] hydrogen shift, calculated (gas phase, no zero-point energy; closed-shell steps only)

(barrier, reaction energy; eV)
- NC1=[NH+][Si-](O)CCC1 → NC1=N[SiH](O)CCC1: 1.57 ± 0.02, -1.60 ± 0.02
- C[C@H]1O[Si@@H]1Br → CC1[OH+][Si-]1Br: 2.26 ± 0.02, +0.96 ± 0.02
- CC1=NNSC1Cl → C[C-]1[NH+]=NSC1Cl: 2.45 ± 0.02, +0.56 ± 0.02
- C=CC(C)C#COCC → C=C/C(C)=C\[C]OCC: 2.65 ± 0.02, +0.57 ± 0.02
- C=NNPNC → C=NN[P-][NH2+]C: 2.71 ± 0.02, +1.32 ± 0.02
- NC#CC1=CN(O)CCC1 → [NH-]C=C=C1C=[N+](O)CCC1: 3.14 ± 0.03, +1.45 ± 0.03
- CN(C)C12[BH2-][S+]1C=NC2 → CN(C)C12[BH2-][S+]1[C]NC2: 3.16 ± 0.03, +1.04 ± 0.03
- COC(N=C(C)C)C(C)(C)Cl → CO/C(=[NH+]\[C-](C)C)C(C)(C)Cl: 3.18 ± 0.03, +1.67 ± 0.03
- CB1NC=C(Cl)C1=C=O → C[B-]1=NCC(Cl)=C1C#[O+]: 3.21 ± 0.03, +2.25 ± 0.03
- C1NN2CSC1C2 → [CH-]1SC2CN[NH+]1C2: 3.65 ± 0.02, +2.52 ± 0.02